Easiest reactions found, calculated (gas phase, no zero-point energy; reactants and products apart; closed-shell steps only)

C=C1OC(CN)=NC1C
  CC(=O)C(C)N=C=CN   Ea = 3.13 ± 0.03 eV, reaction energy 1.07 ± 0.03 eV
  C=CC(=C)OC(=N)CN   Ea = 3.35 ± 0.03 eV, reaction energy 0.80 ± 0.03 eV
  C=C/C(C)=N\C(=O)CN   Ea = 3.46 ± 0.03 eV, reaction energy 0.17 ± 0.03 eV

C=COC(Br)=C=C(Cl)Cl
  ClC(Cl)=C1CC=[O+][C-]1Br   Ea = 1.22 ± 0.03 eV, reaction energy 0.21 ± 0.09 eV
  O=CCC(Cl)(Cl)C#CBr   Ea = 1.67 ± 0.03 eV, reaction energy -0.47 ± 0.03 eV
  C=C=O.ClC(Cl)C#CBr   Ea = 2.68 ± 0.03 eV, reaction energy 0.46 ± 0.03 eV

CC(=O)CBr.CNOC(O)=S
  CNOC(=O)SC(C)(O)CBr   Ea = 0.10 ± 0.03 eV, reaction energy -0.82 ± 0.03 eV
  CNOC(C)(O)CBr.O=C=S   Ea = 0.61 ± 0.03 eV, reaction energy -0.97 ± 0.03 eV
  C.CNOC(=S)OC(=O)CBr   Ea = 2.80 ± 0.03 eV, reaction energy 0.13 ± 0.03 eV
  CBr.CNOC(=S)OC(C)=O   Ea = 2.89 ± 0.03 eV, reaction energy 0.01 ± 0.03 eV

CN(N)C(O)=S.ClC1C=CCN1
  CN(N)C(=O)S[C@H]1CCN[C@H]1Cl   Ea = 1.36 ± 0.04 eV, reaction energy -1.07 ± 0.04 eV
  CN(N)[C@](O)(S)[C@@H]1C=CN[C@H]1Cl   Ea = 2.27 ± 0.04 eV, reaction energy 0.09 ± 0.04 eV
  CN(N[C@H]1CN[C@H](Cl)C1)C(O)=S   Ea = 2.45 ± 0.04 eV, reaction energy -0.63 ± 0.04 eV
  CN(N[C@H]1CCN[C@@H]1Cl)C(O)=S   Ea = 3.18 ± 0.04 eV, reaction energy -0.85 ± 0.04 eV

C[BH-](C)/[NH+]=C\C[Si](C)(C)C
  CB(C)NCC[Si](C)(C)C   Ea = 1.36 ± 0.03 eV, reaction energy -1.32 ± 0.03 eV
  C[B-]1(C)[NH2+]C1C[Si](C)(C)C   Ea = 2.79 ± 0.03 eV, reaction energy -0.15 ± 0.03 eV

CC1=CCNC1=N
  CC1=C([NH-])[NH+]=CC1   Ea = 2.39 ± 0.02 eV, reaction energy 1.91 ± 0.02 eV
  C/C(C#N)=C/CN   Ea = 3.22 ± 0.02 eV, reaction energy 0.43 ± 0.02 eV
  Cc1cc[nH]c1N   Ea = 3.75 ± 0.02 eV, reaction energy -0.20 ± 0.02 eV
  C/C=C/CNC#N   Ea = 4.69 ± 0.02 eV, reaction energy 0.83 ± 0.02 eV
  C[C@]12[C]NC[C@H]1N2   Ea = 4.81 ± 0.02 eV, reaction energy 2.56 ± 0.02 eV

CC1=C(S)C1C.CP(C)CCN
  C[C@H]1[C@@H](C)[C@]1(S)NCCP(C)C   Ea = 2.40 ± 0.04 eV, reaction energy -1.76 ± 0.04 eV

C[B-]1([O+]2CC3SCC32)CPC1=O
  CB1CPC(=O)C[C@H]2SC[C@H]2O1   Ea = 1.87 ± 0.04 eV, reaction energy -2.89 ± 0.04 eV